Loss of isocyanic acid: 6 computed examples (gas phase, electronic energies; closed-shell steps only; from a machine-learned potential, ±0.6 kcal/mol)

barrier in kcal/mol
CC(N)C(=O)OC#N → CC(N)=C=O.N=C=O: 39.5
CCC(C)(Cl)N=C=O → C=C(Cl)CC.N=C=O: 67.2
C=C(SC)C(=C)C(N)=O → C=CC(=C)SC.N=C=O: 80.5
C[C@H](O)C[C@@H](N)C(N)=O → CC(O)CCN.N=C=O: 89.6
C[C@@H](C[C@H](C)O)C(N)=O → CCCC(C)O.N=C=O: 89.9
CC(C)NC=O → CCC.N=C=O: 90.3